Loss of methylamine, calculated barrier and reaction energy (electronic energies, gas phase; products apart; closed-shell steps only; from a machine-learned potential)

barrier, reaction energy in kcal/mol
CNC(C)(C)CF | C=C(C)CF.CN | 72.1 ± 0.5 | 20.7 ± 0.5
CNC1(C)N=CNPN1 | CC1=NPNC=N1.CN | 45.0 ± 0.6 | 13.5 ± 0.6
CN[C@@H](C)[C@H](CN)N=S | C=CC(CN)N=S.CN | 66.7 ± 2.1 | 20.7 ± 2.1
CC/C=N/NC | CCC#N.CN | 57.2 ± 0.4 | -16.3 ± 0.4
NCC(=O)CCCO | CN.O=C1CCCO1 | 71.8 ± 0.6 | -0.3 ± 0.6
CNSCP(O)CO | CN.OCP(O)C=S | 51.2 ± 0.6 | 13.8 ± 0.6
CCC(N)(CF)N(C)C | CC/C(CF)=N/C.CN | 90.4 ± 0.7 | 15.3 ± 0.6
CCOC/C(=N/C)SNC | C=NC(=S)COCC.CN | 51.1 ± 0.7 | 11.6 ± 0.7